Computed reactions and their energies (electronic energies, gas phase; reactants and products apart; closed-shell steps only)

**O=C=C1OCC1(F)F**

| product | reaction energy (eV) | kind |
|---|---|---|
| O=C(F)C1=C(F)CO1 | -0.60 ± 0.02 | [1,3] shift of a group |
| F.O=C=C1OC=C1F | 1.32 ± 0.02 | loss of hydrogen fluoride |


**CN(S)C(O)=S.F[C@@H]1C[C@H]2CN21**

| product | reaction energy (eV) | kind |
|---|---|---|
| CN(S)[C@]1(O)SC[C@@H]2C[C@@H](F)N21 | -1.56 ± 0.04 |  |
| OC(=S)N(S)CC[C@@H]1C[C@@H](F)N1 | -1.81 ± 0.04 |  |


**C=CC[C@@H]1CC[C@@]1(O)CC**

| product | reaction energy (eV) | kind |
|---|---|---|
| CC[C@]12CC[C@H]1C[C@H](C)O2 | -0.65 ± 0.02 |  |
| CC[C@]12CC[C@H]1C[C@@H](C)O2 | -0.57 ± 0.02 |  |
| C=CCC(CC)C(=O)CC | -0.67 ± 0.02 |  |
| C=CCCCCC(=O)CC | -0.65 ± 0.02 |  |
| CC[C@]1(O)C[C@H]2CCC[C@H]21 | -0.78 ± 0.02 |  |


**C/C(N)=C(/N)Cl.FC(Cl)C1=NC1**

| product | reaction energy (eV) | kind |
|---|---|---|
| C[C@@](N)(C(=N)Cl)N1C[C@@H]1[C@H](F)Cl | -1.62 ± 0.04 | addition |
| CC(=N)[C@@](N)(Cl)[C@@]1([C@@H](F)Cl)CN1 | -1.50 ± 0.04 | addition |
| C[C@@](N)(C(=N)Cl)N1C[C@H]1[C@@H](F)Cl | -1.41 ± 0.04 | addition |


**CC(C)=CCN.NC(=O)CCF**

| product | reaction energy (eV) | kind |
|---|---|---|
| CC(C)(CCN)NC(=O)CCF | -0.86 ± 0.04 | addition |


**CC(=O)C(C)[BH2-][S+]=C=C(N)ON**

| product | reaction energy (eV) | kind |
|---|---|---|
| CC(=O)C(C)[BH2-]/[S+]=C\C(=N)ON | -0.66 ± 0.04 | [1,3] hydrogen shift |